Calculated reaction energies (electronic energies, gas phase; relative to separate molecules; products apart, ions in contact; closed-shell steps only; machine-learned potential)

reactant: CC(C)(O)C(C)(BN)C#N
product: CC(BN)=C=N.CC(C)=O
reaction energy: 30.9 ± 0.7 kcal/mol

reactant: CC(C)(O)C(C)(BN)C#N
product: C=C(C)O.CC(BN)=C=N
reaction energy: 41.9 ± 0.7 kcal/mol

reactant: CC(C)(O)C(C)(BN)C#N
product: CC(BN)C#N.CC(C)=O
reaction energy: 10.3 ± 0.7 kcal/mol

reactant: CC(C)(O)C(C)(BN)C#N
product: C=C(C)C(C)(BN)C#N.O
reaction energy: 16.3 ± 0.7 kcal/mol

reactant: CC(C)(O)C(C)(BN)C#N
product: CC1(C)OC(=N)C1(C)BN
reaction energy: 9.7 ± 0.7 kcal/mol

reactant: CC(C)(O)C(C)(BN)C#N
product: C=C(C)O.CC(BN)C#N
reaction energy: 21.3 ± 0.7 kcal/mol

reactant: CC(C)(O)C(C)(BN)C#N
product: C.CC(=O)C(C)(BN)C#N
reaction energy: 8.3 ± 0.7 kcal/mol

reactant: CC(C)(O)C(C)(BN)C#N
product: B=N.CC(C#N)C(C)(C)O
reaction energy: 35.3 ± 0.7 kcal/mol

---

reactant: C=C[C@H]1CC[C@H](Br)C1
product: Br.C=CC1C=CCC1
reaction energy: 20.7 ± 0.6 kcal/mol

---

reactant: OC[C@H]1CC[C@@H](C(F)(F)F)C1
product: C=C1CCC(C(F)(F)F)C1.O
reaction energy: 10.2 ± 0.8 kcal/mol

reactant: OC[C@H]1CC[C@@H](C(F)(F)F)C1
product: F.OCC1CCC(=C(F)F)C1
reaction energy: 30.8 ± 0.8 kcal/mol

reactant: OC[C@H]1CC[C@@H](C(F)(F)F)C1
product: C=O.FC(F)(F)C1CCCC1
reaction energy: 19.4 ± 0.8 kcal/mol

---

reactant: C/N=C1/OC1=O.CC1=CSC1
product: CC1=CSC1/[N+](C)=C/C(=O)[O-]
reaction energy: -33.3 ± 0.8 kcal/mol

---

reactant: CSNC=O
product: CS/N=C/O
reaction energy: 10.3 ± 0.3 kcal/mol

reactant: CSNC=O
product: C=S.N=CO
reaction energy: 26.7 ± 0.4 kcal/mol

reactant: CSNC=O
product: CSOC=N
reaction energy: 20.1 ± 0.4 kcal/mol

reactant: CSNC=O
product: C=S.NC=O
reaction energy: 15.9 ± 0.3 kcal/mol

reactant: CSNC=O
product: CSN.[C-]#[O+]
reaction energy: 12.1 ± 0.4 kcal/mol

reactant: CSNC=O
product: CSN=C=O.[H][H]
reaction energy: 27.9 ± 0.4 kcal/mol

---

reactant: C=C(O)C(=O)CP
product: O=C1CC1(O)CP
reaction energy: 35.9 ± 0.5 kcal/mol

reactant: C=C(O)C(=O)CP
product: CC1(O)PCC1=O
reaction energy: -1.5 ± 0.5 kcal/mol

reactant: C=C(O)C(=O)CP
product: CC(=O)C(=O)CP
reaction energy: -4.8 ± 0.5 kcal/mol

reactant: C=C(O)C(=O)CP
product: C=C(O)/C(O)=C/P
reaction energy: 11.5 ± 0.5 kcal/mol

reactant: C=C(O)C(=O)CP
product: C=C=O.CP.[C-]#[O+]
reaction energy: 25.9 ± 0.5 kcal/mol

reactant: C=C(O)C(=O)CP
product: C=C(OP)C(C)=O
reaction energy: 3.0 ± 0.5 kcal/mol

---

reactant: C=N[C@](C)(CN)[C@@H](C)Br
product: C/N=C(\C)C(C)Br.C=N
reaction energy: 18.8 ± 0.6 kcal/mol

reactant: C=N[C@](C)(CN)[C@@H](C)Br
product: Br.C=CC(C)(CN)N=C
reaction energy: 23.1 ± 0.7 kcal/mol

reactant: C=N[C@](C)(CN)[C@@H](C)Br
product: C[C@@H](Br)[C@@]1(C)CNCN1
reaction energy: -11.0 ± 0.6 kcal/mol

reactant: C=N[C@](C)(CN)[C@@H](C)Br
product: C=CC(C)(C[NH3+])N=C.[Br-]
reaction energy: 6.9 ± 0.7 kcal/mol

---

reactant: NOC(Br)C(N)N
product: NO[C@H](N)[C@H](N)Br
reaction energy: -5.0 ± 0.5 kcal/mol

reactant: NOC(Br)C(N)N
product: N.N=CC(Br)ON
reaction energy: 17.9 ± 0.5 kcal/mol